Lowest calculated barriers found (gas phase, no zero-point energy; relative to separate molecules; from a machine-learned potential)

{"reactant": "C=C=C=NCCl.ClC1=CCC1", "reactions_kcal_mol": [{"product": "C=C=C(/N=C\\Cl)C1(Cl)CCC1", "barrier": 30.3, "reaction_energy": -40.6, "error": 0.8, "type": "addition"}]}

---

{"reactant": "CS[C@@]12C[C@@H]1C2", "reactions_kcal_mol": [{"product": "C=CC(=C)SC", "barrier": 42.4, "reaction_energy": -26.5, "error": 0.5}, {"product": "CSCC1=CC1", "barrier": 77.2, "reaction_energy": 8.6, "error": 2.1}]}